[1,2] hydrogen shift, calculated barrier (gas phase, electronic energies; closed-shell steps only; from a machine-learned potential)

(barrier; kcal/mol)
C=COC#CC(C)C → C=CO[C]C=C(C)C: 68.0 ± 0.4
CC(=O)[C@@H]1[CH-][N+]#C[C@@H]1Cl → CC(=O)C1C=NC=C1Cl: 13.4 ± 2.1
CC1=C(N)C(=S)C1 → CC1C=C([S-])C1=[NH2+]: 91.0 ± 2.1
CSC1=C(F)NC1S → CSC1C(S)=[NH+][C-]1F: 58.1 ± 0.6
CCC(C)(OC)N(O)C#CF → CCC(C)(OC)[NH+]([O-])C#CF: 51.9 ± 0.8
CNCC1=C(C)CNC1 → CNCC1=C(C)[CH-][NH2+]C1: 73.8 ± 0.7
CC1=C(N(C)C)C(Br)OCC1 → CC1=C(N(C)C)[C-](Br)[OH+]CC1: 89.0 ± 0.8
C=CC(Cl)=[N+]=C=C[O-] → C=C/C(Cl)=N/C=C=O: 22.2 ± 0.6
CC(/C=C/Cl)=C\N → CC([C]N)/C=C/Cl: 65.7 ± 0.5
CC1=NC[C@@H]2CBC[C@]12C → CC1=[NH+][CH-][C@@H]2CBC[C@]12C: 75.9 ± 0.7
BC1=CN(CCl)CO1 → BC1[C]N(CCl)CO1: 60.4 ± 0.6
[SiH3]CC1=CNN1 → [SiH3]CC1C=[NH+][N-]1: 44.2 ± 0.4